Calculated reaction path (gas phase, electronic energies; ±0.5 kcal/mol)

CC1(C)COC(=O)C(=O)O1 → C=C(C)COC(=O)C(=O)O

18
reactant, positions in Å
C -1.71 1.02 0.11
C -0.48 0.17 -0.06
C -0.55 -0.68 -1.32
C 0.76 1.03 -0.00
O 1.95 0.24 -0.09
C 1.98 -0.88 0.65
O 2.93 -1.60 0.66
C 0.73 -1.22 1.49
O 0.81 -1.92 2.46
O -0.45 -0.70 1.10
H -1.67 1.59 1.04
H -1.81 1.71 -0.73
H -2.60 0.39 0.14
H -0.64 -0.04 -2.19
H 0.33 -1.31 -1.44
H -1.42 -1.33 -1.26
H 0.80 1.71 -0.85
H 0.77 1.61 0.92

18
transition state, 57 kcal/mol above the reactant
C 0.16 1.21 -1.60
C -0.27 0.57 -0.33
C -1.49 -0.12 -0.24
C 0.50 0.95 0.90
O 0.46 0.01 1.98
C 0.90 -1.28 1.79
O 1.28 -1.93 2.71
C 0.68 -1.71 0.35
O -0.35 -2.42 0.15
O 1.28 -1.07 -0.53
H 1.24 1.22 -1.69
H -0.20 2.25 -1.59
H -0.28 0.71 -2.46
H -2.14 -0.04 -1.10
H -1.97 -0.12 0.73
H -1.10 -1.33 -0.23
H 0.06 1.86 1.31
H 1.54 1.15 0.64

18
product, 12 kcal/mol relative to the reactant
C -0.33 1.58 -1.54
C -0.56 0.87 -0.24
C -1.66 0.17 0.03
C 0.56 1.04 0.75
O 0.47 0.17 1.89
C 0.57 -1.15 1.74
O 0.41 -1.90 2.67
C 1.00 -1.71 0.38
O 0.25 -2.76 0.05
O 1.93 -1.30 -0.25
H 0.53 1.15 -2.06
H -0.11 2.63 -1.37
H -1.20 1.51 -2.19
H -2.45 0.08 -0.71
H -1.81 -0.32 0.98
H 0.61 -3.10 -0.78
H 0.53 2.04 1.18
H 1.52 0.91 0.26

Changing bonds at start, saddle and product (Å; atoms numbered as listed): C2–O10 1.45, 2.27, 3.31; C3–H16 1.09, 1.27, 4.07; O9–H16 4.38, 1.38, 0.97